Computed reactions and barriers (electronic energies, gas phase; reactants and products apart; closed-shell steps only)

O=[C:1]1C(/C=C(\F)NO)=C[O:2]1 → O=[C:1]=C(C=[O:2])/C=C(\F)NO (ring opening): broken C1-O2; ΔE -57 ± 3 kJ/mol; barrier 18 ± 3 kJ/mol

O=[C:1]1[O:2][CH:3]=[C:4]1/C=C(\F)NO → O=[C:1]=[O:2].ON/C(F)=C/[C:4]#[CH:3] (retro-[2+2] cycloaddition): broken C1-C4, O2-C3; ΔE -55 ± 3 kJ/mol; barrier 181 ± 3 kJ/mol

O=C1OC=C1/[CH:1]=C(\F)[NH:2]O → O=C1OC=C1[CH2:1]/C(F)=[N:2]/O ([1,3] hydrogen shift): broken N2-H3; formed C1-H3; ΔE -39 ± 3 kJ/mol; barrier 229 ± 3 kJ/mol

C[C:3]1([CH3:4])CO[C:2]1=C=[CH2:1] → C[C:3](CO[C:2]#C[CH3:1])=[CH2:4] (rearrangement): broken C2-C3, C4-H5; formed C1-H5; ΔE 30 ± 1 kJ/mol; barrier 234 ± 1 kJ/mol

N=N[P:1]1[C@H]2O[C@H:2]21.S=C(Cl)[CH:3]1C[S:4]1 → N=N[P:1]1[C@H]2O[C@H:2]2[C@H:3](C(=S)Cl)C[S:4]1 (two become one): broken P1-C2, C3-S4; formed P1-S4, C2-C3; ΔE -314 ± 4 kJ/mol; barrier 172 ± 9 kJ/mol

CC(=[C:2]=C(C=[CH2:1])CS)[SH:3] → CC1=[C:2](/C(=C\[CH3:1])CS)[S:3]1 (rearrangement): broken S3-H4; formed C1-H4, C2-S3; ΔE 33 ± 3 kJ/mol; barrier 135 ± 3 kJ/mol

CC(=[C:3]=C(CS)[CH:2]=[CH2:1])[SH:4] → CC([C:3]1=C(CS)[CH:2]1[CH3:1])=[S:4] (rearrangement): broken S4-H5; formed C1-H5, C2-C3; ΔE 52 ± 3 kJ/mol; barrier 156 ± 3 kJ/mol

C=CC(C[SH:3])=[C:1]=[C:2](C)S → C=CC1=[C:1]([CH:2](C)S)[S:3]C1 (rearrangement): broken S3-H4; formed C1-S3, C2-H4; ΔE -61 ± 3 kJ/mol; barrier 271 ± 3 kJ/mol

O=C1[C@@H:1](S)[C@@H:2]1C(Cl)=[S:3] → O=C1[CH:1](S)[S:3]C(Cl)=[CH:2]1 ([1,3] shift of a group): broken C1-C2; formed C1-S3; ΔE -173 ± 2 kJ/mol; barrier 37 ± 2 kJ/mol

S=C(Cl)[C@@H:4]1C(=[O:1])[C@H:2]1[SH:3] → S=C(Cl)/[CH:4]=C(/[OH:1])[CH:2]=[S:3] (rearrangement): broken C2-C4, S3-H5; formed O1-H5; ΔE -92 ± 2 kJ/mol; barrier 42 ± 2 kJ/mol

O=[C:1]1[C@@H:2](S)[C@@H:3]1C(Cl)=[S:4] → O=[C:1]=[C:2](S)/[CH:3]=C(/Cl)[SH:4] (rearrangement): broken C1-C3, C2-H5; formed S4-H5; ΔE -68 ± 2 kJ/mol; barrier 59 ± 2 kJ/mol

O=C1[C@@H:1]([SH:2])[C@@H:3]1C(Cl)=[S:4] → O=C([CH:1]=[S:2])/[CH:3]=C(\Cl)[SH:4] (rearrangement): broken C1-C3, S2-H5; formed S4-H5; ΔE -69 ± 2 kJ/mol; barrier 119 ± 2 kJ/mol

CC[NH:1][CH:2](C)[NH:3]SC → CC/[N:1]=[CH:2]/C.CS[NH2:3] (fragmentation): broken N1-H4, C2-N3; formed N3-H4; ΔE 55 ± 2 kJ/mol; barrier 264 ± 2 kJ/mol

CC[NH:1][CH:2](NSC)[CH3:3] → CC[NH2:1].CSN[CH:2]=[CH2:3] (fragmentation): broken N1-C2, C3-H4; formed N1-H4; ΔE 81 ± 2 kJ/mol; barrier 289 ± 2 kJ/mol

CNOC[C:2]#[CH:1].SCOC(=[O:3])[OH:4] → CNOC[C:2](=[CH2:1])[O:3]C(OCS)=[O:4] (addition): broken O4-H5; formed C1-H5, C2-O3; ΔE -109 ± 4 kJ/mol; barrier 126 ± 4 kJ/mol

CNO[CH2:2]C#[CH:1].O[C:4](OCS)=[O:3] → CNO[CH:2]=C=[CH:1][O:3][CH:4](O)OCS (addition): broken C2-H5; formed C1-O3, H5-C4; ΔE 56 ± 4 kJ/mol; barrier 268 ± 4 kJ/mol

CCCOCB(C)C([NH2:1])=[O:2] → CCCOCB(C)C(=[NH:1])[OH:2] ([1,3] hydrogen shift): broken N1-H3; formed O2-H3; ΔE 41 ± 3 kJ/mol; barrier 186 ± 3 kJ/mol

CCCOC[B:1](C(=O)[NH2:3])[CH3:2] → CCCOC[B:1]1C(=O)[NH:3]1.[CH4:2] (loss of methane): broken B1-C2, N3-H4; formed B1-N3, C2-H4; ΔE 111 ± 3 kJ/mol; barrier 308 ± 3 kJ/mol